Lowest calculated barriers found (gas phase, electronic energies; relative to separate molecules; closed-shell steps only; machine-learned potential)

C#C/C(=C/C)CN(C)C
* C#CC1(CC)CN(C)C1, Ea = 438 ± 3 kJ/mol, energy change 9 ± 3 kJ/mol

FCC1=N[C@H]2C[C@H]2C1
* FCC1C=CCC=N1, Ea = 207 ± 2 kJ/mol, energy change -30 ± 2 kJ/mol
* FCC1=CCCC=N1, Ea = 217 ± 2 kJ/mol, energy change -37 ± 2 kJ/mol
* C=C/C=N\C(=C)CF, Ea = 235 ± 3 kJ/mol, energy change 50 ± 2 kJ/mol
* FCC1CC=CC=N1, Ea = 251 ± 2 kJ/mol, energy change -33 ± 2 kJ/mol
* F/C=C1\C[C@@H]2C[C@@H]2N1, Ea = 287 ± 2 kJ/mol, energy change 37 ± 2 kJ/mol  ([1,3] hydrogen shift)
* C=C1C=NC(CF)C1, Ea = 344 ± 9 kJ/mol, energy change -35 ± 2 kJ/mol

C=CC(=C)C.O=C(F)CO
* CC1=CCC(F)(CO)OC1, Ea = 146 ± 3 kJ/mol, energy change -77 ± 3 kJ/mol  ([4+2] cycloaddition)
* C=C=C(C)CC(O)(F)CO, Ea = 187 ± 3 kJ/mol, energy change 27 ± 3 kJ/mol  (addition)
* CC(C)=CCOCC(=O)F, Ea = 225 ± 3 kJ/mol, energy change -48 ± 3 kJ/mol  (addition)
* C=C(C)CCOCC(=O)F, Ea = 243 ± 3 kJ/mol, energy change -45 ± 3 kJ/mol  (addition)
* C=CC(C)COCC(=O)F, Ea = 256 ± 3 kJ/mol, energy change -32 ± 3 kJ/mol  (addition)